Lowest calculated barriers found (electronic energies, gas phase; products apart; closed-shell steps only; ±3 kJ/mol)

From O=C(CCF)SCCF
1. C=CF.OC(=S)CCF; Ea = 253 kJ/mol   energy change 117 kJ/mol
2. C=CC(=O)SCCF.F; Ea = 259 kJ/mol   energy change 50 kJ/mol
3. C=CSC(=O)CCF.F; Ea = 262 kJ/mol   energy change 56 kJ/mol
4. FCCS.O=C=CCF; Ea = 284 kJ/mol   energy change 147 kJ/mol
5. O/C(=C/CF)SCCF; Ea = 296 kJ/mol   energy change 84 kJ/mol
6. C=C.O=C(F)SCCF; Ea = 300 kJ/mol   energy change 76 kJ/mol
7. O/C(=C\CF)SCCF; Ea = 306 kJ/mol   energy change 80 kJ/mol
8. C=CF.O=C(S)CCF; Ea = 345 kJ/mol   energy change 108 kJ/mol